Computed reactions, easiest found (electronic energies, gas phase; reactants and products apart; ±0.7 kcal/mol)

Cl.N=C=NC[N+](=O)[O-]
→ N=C=NCCl.O=NO: barrier 39.4 kcal/mol; ΔE -0.6 kcal/mol